Computed reactions, easiest found (electronic energies, gas phase; reactants and products apart; closed-shell steps only)

C[C@H]1CC(=O)[C@@]2(CO2)C1
  CC1C=C(CO)C(=O)C1   activation energy 62.5 ± 0.4 kcal/mol, ΔE -18.8 ± 0.4 kcal/mol

---

C/C=C1\COP1.C=CN(C)OC
  C/C=C1\COP1C(C)N(C)OC   activation energy 20.8 ± 0.8 kcal/mol, ΔE -28.4 ± 0.8 kcal/mol  (addition)

---

CC#CCNP.N#C/C(N)=C\Br
  C/C=C(\CNP)C(Br)C(=N)C#N   activation energy 27.6 ± 0.8 kcal/mol, ΔE -36.2 ± 0.9 kcal/mol  (addition)
  CC#CCN(P)C(=N)/C(N)=C\Br   activation energy 54.6 ± 0.8 kcal/mol, ΔE -14.4 ± 0.8 kcal/mol  (addition)

---

NC1(N)C=CCN1C1=CC1
  N=C(N)/C=C\CN=C1CC1   activation energy 30.6 ± 0.7 kcal/mol, ΔE -11.4 ± 0.7 kcal/mol
  N=C(N)/C=C\CNC1=CC1   activation energy 38.6 ± 0.7 kcal/mol, ΔE 4.2 ± 0.7 kcal/mol
  N.N=C1C=CCN1C1=CC1   activation energy 53.9 ± 0.7 kcal/mol, ΔE 3.7 ± 0.7 kcal/mol  (loss of ammonia)
  NC1(N)C=CCC2CC2=N1   activation energy 69.3 ± 2.1 kcal/mol, ΔE -12.7 ± 0.7 kcal/mol  ([1,3] shift of a group)
  C1=CC=1.NC1(N)C=CCN1   activation energy 95.4 ± 0.7 kcal/mol, ΔE 49.6 ± 0.7 kcal/mol

---

N#C[C-]=C=C1C2=N[S+]12
  N#CC#CC(=S)C#N   activation energy 3.9 ± 2.1 kcal/mol, ΔE -79.8 ± 0.6 kcal/mol

---

FC(F)C1[CH+]CCC1
  FC(F)C1C[CH+]CC1   activation energy 0.6 ± 0.6 kcal/mol, ΔE -6.2 ± 0.6 kcal/mol  ([1,2] hydrogen shift)